Calculated relative energies of isomers, kcal/mol (gas phase, electronic energies; best shapes found; ±0.6 kcal/mol)

| isomer | energy |
|---|---|
| CC(=O)/C=N/C(=O)CCCl | 0 |
| CC(=O)/C=[NH+]/C([O-])=C/CCl | 25 |
| CC(O)=C=NC(=O)CCCl | 26 |
| O=C1CC1/N=C(\O)CCCl | 32 |

| isomer | energy |
|---|---|
| CCC(=N)/C=C/CF | 0 |
| CCC(=N)/C=C\CF | 1 |
| CCC(N)=C=CCF | 19 |
| CCC1=[C-]C(CF)[NH2+]1 | 75 |

| isomer | energy |
|---|---|
| N#CCC(=O)/N=C\S | 0 |
| N#CC/C(O)=N/C=S | 0 |
| C=C=NC(S)N=C=O | 22 |

| isomer | energy |
|---|---|
| CC1=CC(=O)NCC1 | 0 |
| C=C(C)CCN=C=O | 16 |
| C=NC(=O)CC(=C)C | 32 |